Isomers by computed energy, kJ/mol (gas phase, electronic energies; best shapes found; from a machine-learned potential)

| isomer | energy |
|---|---|
| O=C1CCCC1Cl | 0 |
| OC1C=C(Cl)CC1 | 51 ± 2 |
| O[C@H]1CC=C[C@@H]1Cl | 52 ± 2 |
| ClC1CCC=CO1 | 53 ± 2 |
| O[C@H]1C=CC[C@@H]1Cl | 53 ± 2 |
| Cl[C@H]1CC[C@@H]2O[C@H]12 | 87 ± 2 |

| isomer | energy |
|---|---|
| C/C=N\C(=O)CCS | 0 |
| CC/N=C(/O)CC=S | 38 ± 2 |
| C/C=N\C1(O)CCS1 | 66 ± 2 |

| isomer | energy |
|---|---|
| CN(C#N)C1=C(O)OCO1 | 0 |
| CN(C#N)C(=C=O)OCO | 47 ± 3 |
| CN([C]C(O)OC=O)C#N | 75 ± 3 |

| isomer | energy |
|---|---|
| N#CCCN=[N+]=[N-] | 0 |
| N#CC/C=N/N=N | 54 ± 2 |
| C=N/N=N\CC#N | 96 ± 2 |

| isomer | energy |
|---|---|
| C=C=C1NN=C1CCC | 0 |
| C=C=C=C(CCC)N=N | 9 ± 3 |
| CCCC1=NNCC#C1 | 63 ± 3 |

| isomer | energy |
|---|---|
| C=CB(Cl)C(=O)F | 0 |
| [O+]#C[B-]1(F)CC1Cl | 43 ± 2 |
| O=C(F)B1CC1Cl | 219 ± 2 |

| isomer | energy |
|---|---|
| SCOc1ccccc1 | 0 |
| C1=C[C@H]2OCS[C@@H]2C=C1 | 97 ± 3 |
| C1=CCC2(C=C1)OCS2 | 134 ± 3 |
| SCOC1=C=CC=CC1 | 287 ± 3 |

| isomer | energy |
|---|---|
| CP(C)(=O)C=O | 0 |
| CP(C)C1OO1 | 406 ± 2 |
| CP1CC1OO | 410 ± 2 |
| C[P+](C)=CO[O-] | 483 ± 2 |

| isomer | energy |
|---|---|
| O=C1[NH+]=PO/C1=C/[S-] | 0 |
| O=C1NPOC1=C=S | 28 ± 2 |
| OC1=NPOC1=C=S | 59 ± 2 |
| N=POC(=C=S)C=O | 100 ± 2 |
| O=C(C#C[S-])N[PH]#[O+] | 195 ± 9 |

| isomer | energy |
|---|---|
| [N-]=[N+]=NCCN | 0 |
| N=N/N=C/CN | 44 ± 2 |
| N=N/N=C\CN | 57 ± 2 |